Isomers by computed energy, eV (gas phase, no zero-point energy; best shapes found; from a machine-learned potential, ±0.012 eV)

C=C(O)CC(C)=O  0.00
CC/C(O)=C\C=O  0.10
C=C(O)C(C)C=O  0.33
CO/C=C\C(C)=O  0.59
C=C(O)/C=C\OC  1.01